Calculated reactions (gas phase, no zero-point energy; ±2 kJ/mol)

# OC(O)PC#CF
  FC=C=P.O=CO   barrier 123 kJ/mol
  O.O=CPC#CF   barrier 194 kJ/mol
  FC#CP.O=CO   barrier 216 kJ/mol
  O.O/C=P/C#CF   barrier 222 kJ/mol
  OC(O)P=C=CF   barrier 244 kJ/mol